Calculated relative energies of isomers, kcal/mol (gas phase, no zero-point energy; best shapes found; from a machine-learned potential, ±0.6 kcal/mol)

C#CN(CO)N=C < C#CN1COCN1 < OC[N+]1=NCC=[C-]1
0.0, 1.9, 5.1

---

O=C1CCCC(S)=C1S < OC1=C(S)C(=S)CCC1 < O[C@]12CCC[C@@]1(S)C2=S
0.0, 3.0, 41.4